Calculated reactions (gas phase, no zero-point energy; products apart)

reactant: CC1=[C:1]=CC[CH:2](F)[S:3][CH2:4]1
product: CC(/[CH:1]=C/C[C:2](F)=[S:3])=[CH2:4]
bonds: broken C2–H5, S3–C4; formed C1–H5
barrier: 211 ± 3 kJ/mol
reaction energy: -74 ± 3 kJ/mol

reactant: CC1=[C:1]=CCC(F)[S:2][CH2:3]1
product: CC([C:1]1=CCC(F)[S:2]1)=[CH2:3]
bonds: broken S2–C3; formed C1–S2
barrier: 211 ± 9 kJ/mol
reaction energy: -132 ± 3 kJ/mol

* * *

reactant: C=COC(CC)[CH2:1][C:2](C)(C)[Cl:3]
product: C=COC(CC)[CH:1]=[C:2](C)C.[ClH:3]
bonds: broken C1–H4, C2–Cl3; formed Cl3–H4
barrier: 206 ± 3 kJ/mol
reaction energy: 85 ± 3 kJ/mol

reactant: CC[CH:3]([O:2]C=[CH2:1])[CH2:4]C(C)(C)Cl
product: C([CH3:1])=[O:2].CC/[CH:3]=[CH:4]\C(C)(C)Cl
bonds: broken O2–C3, C4–H5; formed C1–H5
barrier: 212 ± 3 kJ/mol
reaction energy: 43 ± 3 kJ/mol

reactant: CC[CH:3](CC(C)(C)Cl)[O:2]C=[CH2:1]
product: CC[CH:3](CC(C)(C)Cl)[CH2:1]C=[O:2]
bonds: broken O2–C3; formed C1–C3
barrier: 295 ± 9 kJ/mol
reaction energy: -56 ± 3 kJ/mol

reactant: CC(C)(Cl)CC(O[CH:2]=[CH2:1])[CH2:3]C
product: CC(C)(Cl)C[C@@H]1O[C@H:2]([CH3:1])[C@H:3]1C
bonds: broken C3–H4; formed C1–H4, C2–C3
barrier: 398 ± 3 kJ/mol
reaction energy: -11 ± 3 kJ/mol

reactant: CC(C)(Cl)C[CH:3]([O:2]C=[CH2:1])[CH2:4][CH3:5]
product: C([CH2:1][CH3:5])=[O:2].CC(C)(Cl)C[CH:3]=[CH2:4]
bonds: broken O2–C3, C4–C5; formed C1–C5
barrier: 434 ± 9 kJ/mol
reaction energy: 32 ± 3 kJ/mol

reactant: CCC(CC(C)(Cl)[CH3:3])O[CH:2]=[CH2:1]
product: CC[C@@H]1C[C@](C)(Cl)[CH2:3][CH2:1][CH2:2]O1
bonds: broken C3–H4; formed C1–C3, C2–H4
barrier: 456 ± 3 kJ/mol
reaction energy: -54 ± 3 kJ/mol